Calculated relative energies of isomers, kJ/mol (gas phase, electronic energies; best shapes found; ±2 kJ/mol)

C=C=C(O)C(C)Cl < CC(Cl)C#CCO < CC(Cl)/C=C1\CO1
0, 20, 35